Lowest calculated barriers found (gas phase, no zero-point energy; reactants and products apart; from a machine-learned potential)

Reactant: O=NCOC#CC1=CC1
Product: C=NOC(=C=O)C1=CC1
Barrier: 100 ± 3 kJ/mol
Reaction energy: -165 ± 3 kJ/mol

Reactant: O=NCOC#CC1=CC1
Product: O/N=C/OC#CC1=CC1
Barrier: 257 ± 3 kJ/mol
Reaction energy: -70 ± 3 kJ/mol

Reactant: O=NCOC#CC1=CC1
Product: O=NCOC=C=C1C=C1
Barrier: 304 ± 3 kJ/mol
Reaction energy: -20 ± 3 kJ/mol

Reactant: CC(=O)CN=S.SCc1ncco1
Product: CC(=O)/C=N/SC1CN=C(CS)O1
Barrier: 74 ± 9 kJ/mol
Reaction energy: -136 ± 9 kJ/mol

Reactant: CC(=O)CN=S.SCc1ncco1
Product: CC(=O)/C=N/SC1COC(CS)=N1
Barrier: 86 ± 9 kJ/mol
Reaction energy: -139 ± 9 kJ/mol

Reactant: C/C(C=C=C=O)=C\S
Product: CC1=CC(=C=O)C1S
Barrier: 131 ± 2 kJ/mol
Reaction energy: +6 ± 2 kJ/mol

Reactant: C/C(C=C=C=O)=C\S
Product: C#C/C(C)=C/S.[C-]#[O+]
Barrier: 327 ± 2 kJ/mol
Reaction energy: +17 ± 2 kJ/mol